Loss of hydrogen bromide, calculated (gas phase, electronic energies; products apart; closed-shell steps only; from a machine-learned potential)

reaction energy, barrier in kJ/mol
NC1C=C1CBr | Br.C=C=CC=N | -24 ± 2 | 97 ± 2
C[C@H]1NC[C@H](O)[C@]1(O)Br | Br.C[C@H]1NC[C@H](O)C1=O | +46 ± 3 | 104 ± 3
C[C@H]1NN=C(OO)[C@@]1(O)Br | Br.CC1NN=C(OO)C1=O | +38 ± 3 | 111 ± 3
CC[C@](F)(Br)SC1=C[C@@H]1C | Br.C/C=C(\F)SC1=CC1C | +80 ± 3 | 181 ± 3
O=C(Br)C#CC1CCO1 | Br.O=C=C=C=C1CCO1 | +130 ± 3 | 190 ± 3
C=COC(OC)C(C)(C)Br | Br.C=COC(OC)=C(C)C | +92 ± 3 | 226 ± 3
CCS[C@](Cl)(Br)[C@@H](Br)CC | Br.C/C=C/C(Cl)(Br)SCC | +75 ± 3 | 233 ± 3
N#C[C@H](Br)C[C@@H]1CO1 | Br.N#C/C=C/C1CO1 | +63 ± 3 | 252 ± 9
CN(C)C(C#N)CBr | Br.C=C(C#N)N(C)C | +57 ± 2 | 256 ± 2
COC(=S)NCBr | Br.S=C1NCCO1 | +23 ± 2 | 331 ± 2